Computed activation energies (electronic energies, gas phase; ±0.4 kcal/mol)

{
 "reactant": "N=C[C@H]1[C@@H]2O[C@H]12",
 "reactions_kcal_mol": [
  {
   "product": "N=C/C=C\\C=O",
   "barrier": 19.4
  },
  {
   "product": "N=CC1=CC1O",
   "barrier": 65.8
  }
 ]
}